Calculated start, saddle point and product (gas phase, electronic energies; machine-learned potential, ±0.7 kcal/mol)

Cc1co/c(=N/C2NO2)[nH]1 → Cc1coc(/N=C\NO)n1

Reactant (Å):
C 2.597 -0.814 -0.157
C 1.194 -0.752 -0.632
C 0.579 -1.310 -1.680
O -0.754 -0.938 -1.700
C -0.970 -0.125 -0.639
N -2.132 0.380 -0.443
C -2.347 1.130 0.709
N -1.276 1.807 1.419
O -2.004 0.618 1.976
N 0.211 -0.015 0.026
H 2.646 -1.196 0.861
H 3.177 -1.469 -0.800
H 3.055 0.175 -0.170
H 0.912 -1.961 -2.464
H -3.305 1.633 0.698
H -1.679 2.594 1.926
H 0.304 0.606 0.815

Transition state (Å), 53.9 kcal/mol above it:
C 2.618 -0.753 -0.196
C 1.204 -0.724 -0.641
C 0.564 -1.364 -1.626
O -0.770 -0.998 -1.637
C -0.956 -0.106 -0.640
N -2.121 0.409 -0.445
C -2.283 1.285 0.615
N -1.216 1.969 1.263
O -2.055 0.693 1.994
N 0.235 0.058 -0.016
H 2.692 -1.091 0.838
H 3.190 -1.432 -0.822
H 3.067 0.238 -0.260
H 0.878 -2.076 -2.364
H -3.256 1.762 0.593
H -1.897 1.724 2.381
H 0.313 0.766 0.705

Product (Å), at -20.8 kcal/mol:
C 2.622 -0.913 -0.444
C 1.209 -0.760 -0.873
C 0.590 -1.195 -1.990
O -0.723 -0.811 -1.943
C -0.842 -0.149 -0.774
N -2.094 0.309 -0.488
C -2.271 0.942 0.625
N -1.327 1.299 1.520
O -1.805 1.649 2.788
N 0.276 -0.079 -0.097
H 2.676 -1.404 0.526
H 3.181 -1.506 -1.164
H 3.101 0.061 -0.352
H 0.904 -1.745 -2.856
H -3.269 1.275 0.883
H -1.588 2.582 2.874
H -0.436 0.808 1.506

Changing bonds at start, saddle and product (Å; atoms numbered as listed): C7–O9 1.41, 1.52, 2.32; N8–H16 1.02, 1.33, 1.88; N10–H17 1.01, 1.01, 1.96; N8–H17 2.07, 2.02, 1.02; O9–H16 2.00, 1.11, 0.96


COC1=NN(C)CCC(=O)C1 → COC1=N[NH+](C)CC=C([O-])C1 (hydrogen shift)

Reactant (Å):
C 2.004 -1.773 -1.768
O 0.593 -1.844 -1.564
C 0.045 -0.792 -0.939
N 0.771 0.182 -0.551
N 0.052 1.229 0.106
C 0.957 2.372 0.134
C -0.290 0.827 1.474
C -1.631 0.106 1.575
C -1.762 -1.119 0.706
O -2.119 -2.190 1.141
C -1.436 -0.930 -0.764
H 2.266 -2.687 -2.288
H 2.257 -0.901 -2.369
H 2.523 -1.704 -0.815
H 0.439 3.218 0.580
H 1.237 2.625 -0.884
H 1.868 2.155 0.704
H -0.355 1.734 2.073
H 0.515 0.209 1.892
H -2.413 0.802 1.259
H -1.822 -0.188 2.605
H -1.894 -0.002 -1.112
H -1.795 -1.787 -1.325

Transition state (Å), 57.0 kcal/mol above it:
C 2.007 -1.388 -2.117
O 0.694 -1.721 -1.661
C 0.094 -0.840 -0.853
N 0.730 0.234 -0.562
N 0.061 1.096 0.360
C 0.725 2.398 0.346
C -0.096 0.452 1.722
C -1.561 0.106 1.647
C -2.016 -0.966 0.815
O -3.072 -1.571 0.972
C -1.290 -1.306 -0.507
H 2.315 -2.227 -2.730
H 1.988 -0.470 -2.697
H 2.678 -1.260 -1.271
H 0.170 3.069 0.997
H 0.721 2.778 -0.670
H 1.751 2.295 0.695
H 0.090 1.200 2.489
H 0.641 -0.346 1.808
H -1.199 1.043 0.465
H -2.167 0.271 2.529
H -1.945 -0.919 -1.293
H -1.310 -2.388 -0.613

Product (Å), at +44.4 kcal/mol:
C 1.977 -1.398 -2.100
O 0.675 -1.739 -1.614
C 0.063 -0.852 -0.836
N 0.697 0.245 -0.593
N 0.013 1.126 0.316
C 0.750 2.401 0.333
C -0.156 0.472 1.713
C -1.501 -0.111 1.817
C -2.040 -0.996 0.889
O -3.143 -1.566 0.952
C -1.312 -1.305 -0.456
H 2.284 -2.244 -2.705
H 1.933 -0.491 -2.698
H 2.661 -1.246 -1.270
H 0.211 3.099 0.967
H 0.828 2.779 -0.681
H 1.740 2.203 0.731
H -0.015 1.262 2.448
H 0.712 -0.192 1.747
H -0.960 1.274 0.025
H -2.086 0.122 2.693
H -1.980 -0.915 -1.233
H -1.336 -2.387 -0.575

Changing bonds at start, saddle and product (Å; atoms numbered as listed): C8–H20 1.09, 1.55, 2.33; N5–H20 2.76, 1.26, 1.03


O=C1CCCC1CCl → C=C1CCCC1=O.Cl (loss of hydrogen chloride)

Reactant (Å):
O -2.216 -0.171 -0.862
C -1.142 0.211 -0.469
C -0.426 1.480 -0.904
C 0.808 1.554 -0.005
C 1.121 0.085 0.309
C -0.258 -0.527 0.536
C -0.386 -2.022 0.394
Cl 0.560 -2.868 1.654
H -0.147 1.346 -1.952
H -1.095 2.336 -0.852
H 0.563 2.076 0.921
H 1.643 2.074 -0.466
H 1.591 -0.389 -0.557
H 1.785 -0.043 1.160
H -0.619 -0.230 1.527
H -0.005 -2.363 -0.565
H -1.419 -2.337 0.500

Transition state (Å), 59.1 kcal/mol above it:
O -2.319 -0.180 -0.615
C -1.177 0.180 -0.470
C -0.590 1.546 -0.771
C 0.756 1.560 -0.039
C 1.241 0.101 -0.077
C -0.052 -0.674 0.040
C -0.212 -2.052 0.174
Cl -0.429 -2.008 2.622
H -0.446 1.599 -1.853
H -1.279 2.337 -0.487
H 0.602 1.856 1.000
H 1.471 2.248 -0.482
H 1.728 -0.117 -1.030
H 1.942 -0.133 0.723
H -0.303 -0.856 1.287
H 0.625 -2.723 0.288
H -1.202 -2.473 0.060

Product (Å), at +13.7 kcal/mol:
O -2.311 -0.211 -0.848
C -1.163 0.120 -0.671
C -0.602 1.529 -0.719
C 0.709 1.434 0.067
C 1.228 0.013 -0.224
C -0.026 -0.808 -0.344
C -0.211 -2.118 -0.175
Cl -0.165 -0.681 3.259
H -0.409 1.763 -1.770
H -1.320 2.250 -0.341
H 0.505 1.533 1.132
H 1.426 2.203 -0.211
H 1.759 0.003 -1.179
H 1.909 -0.358 0.540
H -0.371 -1.138 2.078
H 0.603 -2.787 0.075
H -1.203 -2.533 -0.299

Changing bonds at start, saddle and product (Å; atoms numbered as listed): C6–H15 1.10, 1.29, 2.47; C7–Cl8 1.79, 2.46, 3.72; Cl8–H15 2.89, 1.77, 1.28